Substituent effects on [R]C#C with acetaldehyde enolate (hydrogen transfer between molecules), calculated (gas phase, electronic energies; relative to the pair in contact; products in contact; lowest routes found)

R = 2-oxopropyl: C#CCC(C)=O.C=C[O-] → C=CO.[C-]#CCC(C)=O

| R | barrier (kJ/mol) | reaction energy (kJ/mol) |
|---|---|---|
| methylsulfinyl | 4 ± 2 | -11 ± 3 |
| 2-thienyl | 13 ± 3 | +6 ± 3 |
| 4-fluorophenyl | 18 ± 4 | +10 ± 4 |
| acetoxy | 21 ± 2 | +16 ± 2 |
| 2-oxopropyl | 31 ± 2 | +29 ± 2 |